Calculated reactions, lowest barriers found (gas phase, electronic energies; products apart; machine-learned potential, ±3 kJ/mol)

# NC1(CC(=S)CF)SCNS1
→ C=C(S)CF.N=C1SCNS1: reaction energy 101 kJ/mol; barrier 110 kJ/mol
→ FC[C@@]1(S)C[C@@]2(N1)SCNS2: reaction energy 31 kJ/mol; barrier 167 kJ/mol
→ N=C(CC(=S)CF)SNCS: reaction energy 41 kJ/mol; barrier 208 kJ/mol
→ NC1(/C=C(/S)CF)SCNS1: reaction energy 23 kJ/mol; barrier 239 kJ/mol  ([1,3] hydrogen shift)
→ NC1(C/C(S)=C\F)SCNS1: reaction energy 9 kJ/mol; barrier 246 kJ/mol  ([1,3] hydrogen shift)